Easiest calculated reactions found for CSC(=O)CCC(C)=O, by partner (gas phase, no zero-point energy; relative to separate molecules)

| partner | products | barrier (kcal/mol) | reaction energy (kcal/mol) |
|---|---|---|---|
| water | CSC(=O)CCC(C)(O)O | 33.5 ± 0.7 | -9.2 ± 0.7 |
| ammonia | CSC(=O)CCC(C)(N)O | 30.9 ± 0.7 | -6.4 ± 0.7 |
| phosphine | CSC(=O)CCC(C)(O)P | 48.9 ± 0.7 | -6.8 ± 0.7 |
| ozone | CC(=O)CCC(=O)SCOOO | 23.1 ± 2.2 | -40.9 ± 0.8 |
| methyl azide | CSC(=O)CCC1(C)ON=NN1C | 25.1 ± 0.9 | 6.2 ± 1.0 |
| cyclopentadiene | CSC(=O)[C@H](CC(C)=O)[C@@H]1C=CCC1 | 49.6 ± 2.2 | -18.9 ± 1.0 |